Calculated reaction path (gas phase, electronic energies; from a machine-learned potential, ±0.5 kcal/mol)

FC#CC1COC1 → C=CC#CF.C=O (retro-[2+2] cycloaddition)

Reactant (Å):
F -2.31 3.05 0.06
C -1.56 2.03 -0.12
C -0.86 1.07 -0.29
C -0.02 -0.11 -0.48
C -0.17 -1.28 0.51
O 1.26 -1.36 0.66
C 1.43 -0.08 0.03
H -0.07 -0.45 -1.51
H -0.65 -0.99 1.45
H -0.60 -2.20 0.13
H 1.61 0.71 0.77
H 2.22 -0.08 -0.71

Transition state (Å), 65.3 kcal/mol above it:
F -2.68 2.65 0.31
C -1.77 1.81 -0.03
C -0.89 1.07 -0.38
C 0.11 0.13 -0.75
C 0.07 -1.25 0.64
O 1.30 -1.64 0.85
C 1.37 0.06 -0.11
H 0.02 -0.34 -1.72
H -0.41 -0.58 1.37
H -0.64 -1.95 0.19
H 1.56 0.70 0.74
H 2.22 -0.35 -0.61

Product (Å), at 4.9 kcal/mol:
F -2.87 2.02 0.53
C -1.84 1.53 -0.03
C -0.85 1.08 -0.56
C 0.29 0.52 -1.21
C -0.05 -1.62 1.39
O 0.74 -2.38 1.88
C 1.52 0.53 -0.68
H 0.11 0.05 -2.17
H -0.21 -0.61 1.79
H -0.64 -1.89 0.50
H 1.72 1.00 0.27
H 2.35 0.08 -1.21

Changing bonds at start, saddle and product (Å; atoms numbered as listed): C4-C5 1.54, 1.97, 3.37; O6-C7 1.44, 1.95, 3.96